[R]CC(=O)OC with hydrogen fluoride (addition): calculated barriers against R (electronic energies, gas phase; relative to separate molecules; lowest routes found; ±2 kJ/mol)

R = formyl: COC(=O)CC=O.F → COC(O)(F)CC=O

R,barrier / kJ/mol,reaction energy / kJ/mol
trifluoromethoxy,141,-4
cyanomethyl,136,7
methylsulfinyl,148,-11
methyl,128,9
formyl,129,9
fluoro,139,-5
chloromethyl,137,4
2-hydroxyethyl,141,8
hydroxy,128,2
H,131,7